Easiest computed reactions found for C=C=CN, by partner (gas phase, no zero-point energy; reactants and products apart; from a machine-learned potential, ±3 kJ/mol)

furan: N/C=C1\C[C@H]2C=C[C@@H]1O2, barrier 82 kJ/mol, ΔE -111 kJ/mol
imidazole: C=CC=N.c1c[nH]cn1, barrier 96 kJ/mol, ΔE -77 kJ/mol
nitric acid: C=C1ON(O)OC1N, barrier 102 kJ/mol, ΔE -119 kJ/mol
methylamine: [CH2-]/C(=C\N)[NH2+]C, barrier 122 kJ/mol, ΔE +106 kJ/mol